Lowest calculated barriers found (gas phase, no zero-point energy; reactants and products apart; closed-shell steps only)

C[C@H](S)[C@H]1CC=C/C1=C\N
- C[C@@H]1S[C@@H]2CC[C@H]1/C2=C/N: Ea = 41.4 ± 2.1 kcal/mol, energy change -6.7 ± 0.7 kcal/mol
- C[C@@H]1S[C@H](N)C2=CCC[C@@H]21: Ea = 44.2 ± 2.1 kcal/mol, energy change -10.0 ± 0.7 kcal/mol
- C[C@@H]1S[C@H]2C=C(CN)[C@@H]1C2: Ea = 48.4 ± 2.2 kcal/mol, energy change -4.0 ± 0.7 kcal/mol
- C[C@@H]1S[C@H]2C/C(=C\N)[C@@H]1C2: Ea = 56.3 ± 0.8 kcal/mol, energy change -11.7 ± 0.7 kcal/mol
- CC=S.N/C=C1\C=CCC1: Ea = 75.7 ± 0.7 kcal/mol, energy change +25.2 ± 0.7 kcal/mol
- C[C@H](S)[C@H]1C=CC=C1CN: Ea = 76.6 ± 0.7 kcal/mol, energy change +6.3 ± 0.7 kcal/mol

---

N/C(F)=C1/CN1.NC1=COCC1
- N=C1CCO[C@H]1[C@]1([C@@H](N)F)CN1: Ea = 26.2 ± 0.9 kcal/mol, energy change -48.4 ± 0.8 kcal/mol

---

NCC(O)C1CC1
- C=CCC(O)CN: Ea = 72.2 ± 2.1 kcal/mol, energy change -6.5 ± 0.5 kcal/mol
- [NH3+]C[C-](O)C1CC1: Ea = 74.0 ± 0.5 kcal/mol, energy change +69.7 ± 0.5 kcal/mol
- CCCC(=O)CN: Ea = 76.6 ± 0.5 kcal/mol, energy change -21.0 ± 0.5 kcal/mol
- NCC=C1CC1.O: Ea = 80.4 ± 0.5 kcal/mol, energy change +25.7 ± 0.5 kcal/mol
- CN.O=CC1CC1: Ea = 95.8 ± 0.5 kcal/mol, energy change +14.6 ± 0.5 kcal/mol
- C=N.OCC1CC1: Ea = 112.5 ± 0.5 kcal/mol, energy change +26.0 ± 0.5 kcal/mol

---

C/C(N)=C/C=N.C[C@H]1CS[C@@H]1Br
- C[C@H]1CS[C@@]1(Br)[C@](C)(N)/C=C\N: Ea = 43.6 ± 0.8 kcal/mol, energy change -7.5 ± 0.8 kcal/mol
- C[C@H]1CS[C@@]1(Br)[C@@](C)(N)/C=C\N: Ea = 48.0 ± 0.8 kcal/mol, energy change -7.7 ± 0.8 kcal/mol
- C[C@@]1([C@@](C)(N)/C=C\N)CS[C@@H]1Br: Ea = 53.1 ± 0.8 kcal/mol, energy change -2.9 ± 0.8 kcal/mol
- C[C@](N)(/C=C\N)C[C@H]1CS[C@@H]1Br: Ea = 54.2 ± 0.8 kcal/mol, energy change -7.0 ± 0.8 kcal/mol

---

CC1=CN=CC1C
- CC1=C(C)CN=C1: Ea = 25.7 ± 0.5 kcal/mol, energy change -4.6 ± 0.5 kcal/mol
- CC1=CC(C)N=C1: Ea = 41.2 ± 0.5 kcal/mol, energy change -3.4 ± 0.5 kcal/mol
- CC1(C)C=CN=C1: Ea = 46.6 ± 0.5 kcal/mol, energy change +2.1 ± 0.5 kcal/mol
- C[C@]12C=NC[C@H]1C2: Ea = 75.0 ± 0.5 kcal/mol, energy change +9.8 ± 0.5 kcal/mol
- C=C1C=NCC1C: Ea = 80.0 ± 0.5 kcal/mol, energy change +2.0 ± 0.5 kcal/mol

---

CC(=O)[C@]1(C)C[C@]1(S)Cl
- C/C(O)=C(/C)CC(=S)Cl: Ea = 42.6 ± 0.6 kcal/mol, energy change -3.6 ± 0.6 kcal/mol
- CC(=O)C1(C)CC1=S.Cl: Ea = 48.2 ± 0.6 kcal/mol, energy change +19.6 ± 0.6 kcal/mol
- CC(=O)C(C)(C)C(=S)Cl: Ea = 60.2 ± 0.6 kcal/mol, energy change -13.4 ± 0.6 kcal/mol